Loss of hydrogen fluoride: 6 computed examples (gas phase, electronic energies; products apart; closed-shell steps only; machine-learned potential, ±3 kJ/mol)

barrier, reaction energy in kJ/mol
C#CCCC(C)NCF>>F.[CH]NC(C)CCC#C  163  210
O=NCC(O)(F)Cl>>F.O=NCC(=O)Cl  188  18
CC1(C(=N)F)N=CPC1=O>>CC1(C#N)N=CPC1=O.F  209  28
CCSC1(F)CC=CN1>>CCSC1=CCC=N1.F  282  34
C=C(F)C/N=C(/C=O)SC>>C=C=C/N=C(/C=O)SC.F  305  99
C=C(F)C(C)(N)S>>C#CC(C)(N)S.F  331  123